Easiest reactions found, calculated (gas phase, electronic energies; relative to the pair in contact; products in contact; from a machine-learned potential, ±0.7 kcal/mol)

C=[N+]([O-])[O-].NCCC(=O)F
  C[N+](=O)[O-].NC/C=C(/[O-])F   ΔE 5 kcal/mol; Ea = 23 kcal/mol  (hydrogen transfer between molecules)
  NCCC[N+](=O)[O-].[C-]#[O+].[F-]   ΔE 12 kcal/mol; Ea = 61 kcal/mol  (loss of fluoride)
  C=[N+]([O-])OCCN.[C-]#[O+].[F-]   ΔE 40 kcal/mol; Ea = 64 kcal/mol  (loss of fluoride)
  C=NOC([O-])(F)CC[NH2+][O-]   ΔE 21 kcal/mol; Ea = 82 kcal/mol
  NC([O-])(F)CCC[N+](=O)[O-]   ΔE -11 kcal/mol; Ea = 86 kcal/mol